Easiest reactions found, calculated (gas phase, no zero-point energy; products apart; closed-shell steps only; from a machine-learned potential)

Cc1ccc(CSC[SiH3])cc1

| product | barrier (kcal/mol) | reaction energy (kcal/mol) | kind |
|---|---|---|---|
| CC1=CCC2=CC1[SiH2]CSC2 | 53 ± 1 | +21 ± 1 |  |
| CC1=C[C@@H]2C(=CC1)CS[C@@H]2[SiH3] | 80 ± 2 | +15 ± 1 |  |
| [SiH3]CSCC1=C[C@@H]2C[C@@H]2C=C1 | 87 ± 2 | +37 ± 1 |  |
| CC1=CCC(CSC[SiH3])=C=C1 | 111 ± 1 | +75 ± 1 | [1,5] hydrogen shift |

---

CC(=O)CSCc1ccncc1

| product | barrier (kcal/mol) | reaction energy (kcal/mol) | kind |
|---|---|---|---|
| C=C(C)O.S=Cc1ccncc1 | 43 ± 1 | +31 ± 1 |  |
| C=C1C=CN=CC1.CC(=O)C=S | 57 ± 1 | +57 ± 1 |  |
| C/C(O)=C\SCc1ccncc1 | 69 ± 1 | +11 ± 1 | [1,3] hydrogen shift |
| C=C(O)CSCc1ccncc1 | 70 ± 1 | +11 ± 1 | [1,3] hydrogen shift |
| C[C@@H]1CSC=C2C=CN=C[C@H]2O1 | 74 ± 1 | +35 ± 1 |  |
| CC(=O)[C@@H]1SCC2=CCN=C[C@@H]21 | 80 ± 1 | +18 ± 1 |  |
| CC(=O)CSCc1c[c-][nH+]cc1 | 94 ± 1 | +44 ± 1 | [1,2] hydrogen shift |

---

CSCc1ccncc1

| product | barrier (kcal/mol) | reaction energy (kcal/mol) | kind |
|---|---|---|---|
| C=C1C=CN=CC1.C=S | 62 ± 1 | +57 ± 1 |  |
| C1=NCC=C2CSCC12 | 86 ± 1 | +16 ± 1 |  |
| CSC=C1C=CNC=C1 | 105 ± 1 | +18 ± 1 | [1,5] hydrogen shift |
| CSCC1=C=CN=CC1 | 113 ± 1 | +76 ± 1 |  |

---

CSCc1ccc(C#N)cc1

| product | barrier (kcal/mol) | reaction energy (kcal/mol) | kind |
|---|---|---|---|
| C=C1C=CC(C#N)=CC1.C=S | 62 ± 1 | +58 ± 1 |  |
| N#CC1=CC2CSCC2=CC1 | 86 ± 2 | +16 ± 1 |  |